Computed activation energies (gas phase, no zero-point energy)

Start: OC1(F)N=CCO1

| product | barrier (kcal/mol) | kind |
|---|---|---|
| F.O=C1N=CCO1 | 35.3 ± 0.5 | loss of hydrogen fluoride |
| O=C(F)/N=C\CO | 42.6 ± 0.5 |  |
| OC1=NC(F)CO1 | 48.1 ± 0.5 | [1,3] shift of a group |
| F.Oc1ncco1 | 48.2 ± 0.5 | loss of hydrogen fluoride |
| N=CCOC(=O)F | 52.2 ± 0.5 |  |
| O=CC/N=C(/O)F | 58.8 ± 0.5 |  |
| O=CC/N=C(\O)F | 59.8 ± 0.5 |  |
| Fc1ncco1.O | 67.5 ± 0.5 | loss of water |

Start: S[C-]1C2O[S+]12

| product | barrier (kcal/mol) | kind |
|---|---|---|
| O=CC(=S)S | 22.7 ± 2.0 |  |
| S=C/C=[O+]\[S-] | 46.1 ± 0.4 |  |

Start: C=C[C@@H]1COC[C@@H](C)[C@@H]1N

| product | barrier (kcal/mol) | kind |
|---|---|---|
| C/C=C/COCC(C)C=N | 51.6 ± 0.7 |  |
| C[C@]12CC[C@H](COC1)[C@H]2N | 113.5 ± 0.8 |  |

Start: CN(C)C1C(=O)N1O

| product | barrier (kcal/mol) | kind |
|---|---|---|
| C[N+](C)=C/C([O-])=N\O | 7.3 ± 0.6 | ring opening |
| CN(C)/C(C=O)=N\O | 51.0 ± 0.6 |  |

Start: C=CC/C(CN)=N/O

| product | barrier (kcal/mol) | kind |
|---|---|---|
| C=CCC(=C)N=O.N | 45.3 ± 0.6 | loss of ammonia |
| CC1C/C(=N/O)CN1 | 56.4 ± 0.6 |  |
| O/N=C1/CCCNC1 | 59.8 ± 0.6 |  |
| N/C=C1/CCCN1O | 60.9 ± 2.1 |  |
| C=CC/C=N/O.C=N | 107.2 ± 0.6 |  |

Start: C#COC(N)CCN

| product | barrier (kcal/mol) | kind |
|---|---|---|
| C=C=O.N=CCCN | 14.1 ± 0.6 | loss of ketene |

Start: C=CC(SC)N(N)C[SiH2]O

| product | barrier (kcal/mol) | kind |
|---|---|---|
| C/C=C/N(N)C[SiH2]O.C=S | 35.9 ± 0.7 |  |
| C=CC(N=C)SC.N[SiH2]O | 47.2 ± 0.7 |  |
| C=C[C-](SC)N([NH3+])C[SiH2]O | 64.0 ± 0.7 | [1,3] hydrogen shift |
| C=C[C-](SC)[NH+](N)C[SiH2]O | 76.0 ± 0.7 | [1,2] hydrogen shift |
| NN(C[SiH2]O)C1CCCS1 | 96.0 ± 0.7 |  |

Start: C=C1NCC(F)(F)N1C

| product | barrier (kcal/mol) | kind |
|---|---|---|
| C=C1NC=C(F)N1C.F | 52.0 ± 0.6 | loss of hydrogen fluoride |
| [CH2-][N+]1=C(C)NCC1(F)F | 57.0 ± 0.6 | [1,4] hydrogen shift |
| CC1=NCC(F)(F)N1C | 60.2 ± 0.6 | [1,3] hydrogen shift |
| C=C=NCC(F)(F)NC | 75.6 ± 0.6 |  |
| C=C1N=C(F)CN1.CF | 94.4 ± 0.6 | loss of fluoromethane |
| C=NC(=C)N(C)C(F)F | 120.2 ± 0.7 |  |